Computed barriers and reaction energies (gas phase, no zero-point energy; products apart; closed-shell steps only; machine-learned potential)

C1CC[C:2]([SH:1])([Cl:3])OC1>>C1CC[C:2](=[S:1])OC1.[ClH:3]
broken S1-H4, C2-Cl3; formed Cl3-H4
Ea = 25.8 ± 0.6 kcal/mol, ΔE 8.8 ± 0.6 kcal/mol

Cl[C:2]1([SH:1])CCCC[O:3]1>>Cl[C:2](CCCC[OH:3])=[S:1]
broken S1-H4, C2-O3; formed O3-H4
Ea = 42.2 ± 0.6 kcal/mol, ΔE 11.3 ± 0.6 kcal/mol

S[C:1]1([Cl:2])OCC[CH2:4][CH2:3]1>>S[C:1]1([CH2:3][Cl:2])OCC[CH2:4]1
broken C1-Cl2, C3-C4; formed C1-C4, Cl2-C3
Ea = 68.3 ± 0.6 kcal/mol, ΔE 1.6 ± 0.6 kcal/mol

Cl[C:2]1([SH:1])CCC[CH2:3][O:4]1>>Cl[C:2](CCC[CH2:3][SH:1])=[O:4]
broken S1-C2, C3-O4; formed S1-C3
Ea = 71.0 ± 0.6 kcal/mol, ΔE -6.6 ± 0.6 kcal/mol

S[C:1]1(Cl)[CH2:2]CCC[O:3]1>>S/[C:1](Cl)=[CH:2]/CCC[OH:3]
broken C1-O3, C2-H4; formed O3-H4
Ea = 84.2 ± 0.6 kcal/mol, ΔE 17.4 ± 0.6 kcal/mol

---

C[CH:1]([OH:2])[O:3]C(O)=[S:4]>>C[CH:1]=[O:2].OC(=[O:3])[SH:4]
broken C1-O3, O2-H5; formed S4-H5
Ea = 18.4 ± 0.5 kcal/mol, ΔE 9.5 ± 0.5 kcal/mol

C[CH:1]([OH:2])[O:3][C:4](=S)[OH:5]>>C[CH:1]=[O:2].S=[C:4]=[O:3].[OH2:5]
broken C1-O3, O2-H6, C4-O5; formed O5-H6
Ea = 34.8 ± 0.5 kcal/mol, ΔE 6.4 ± 0.5 kcal/mol

OC([O:3][CH:2](O)[CH3:1])=[S:4]>>OC(=[O:3])[SH:4].O[CH:2]=[CH2:1]
broken C1-H5, C2-O3; formed S4-H5
Ea = 39.1 ± 0.5 kcal/mol, ΔE 18.7 ± 0.5 kcal/mol

C[CH:1]([OH:2])[O:3]C(O)=S>>C[CH:1]=[O:2].OC(=S)[OH:3]
broken C1-O3, O2-H4; formed O3-H4
Ea = 46.5 ± 0.6 kcal/mol, ΔE 14.6 ± 0.5 kcal/mol

CC(O[C:2](O)=[S:3])[OH:1]>>C[C@@H]1O[C@@:2](O)([SH:3])[O:1]1
broken O1-H4; formed O1-C2, S3-H4
Ea = 61.0 ± 0.5 kcal/mol, ΔE 24.6 ± 0.5 kcal/mol

---

CC(ON)C1=C[CH2:1][CH2:2]1>>CC(ON)C(C=[CH2:1])=[CH2:2]
broken C1-C2
Ea = 37.2 ± 0.6 kcal/mol, ΔE -9.4 ± 0.6 kcal/mol

C[CH:1](C1=[CH:4]CC1)[O:2][NH2:3]>>C[CH:1]=C1CC[CH2:4]1.[O:2]=[NH:3]
broken C1-O2, N3-H5; formed C4-H5
Ea = 44.4 ± 0.7 kcal/mol, ΔE 23.9 ± 0.6 kcal/mol

CC(O[NH2:1])[C:2]1=[CH:3]CC1>>CC1O[NH:1][C:2]12CC[CH2:3]2
broken N1-H4; formed N1-C2, C3-H4
Ea = 86.7 ± 0.6 kcal/mol, ΔE -0.4 ± 0.6 kcal/mol

---

C=C1C(O)=N[O:1][C:2]1(C)[OH:3]>>C=C(/C(O)=N\[OH:1])[C:2](C)=[O:3]
broken O1-C2, O3-H4; formed O1-H4
Ea = 42.6 ± 0.6 kcal/mol, ΔE 7.2 ± 0.6 kcal/mol

C=C1C(O)=N[O:1][C:2]1(O)[CH3:3]>>C=C(/C(O)=N\[OH:1])[C:2](O)=[CH2:3]
broken O1-C2, C3-H4; formed O1-H4
Ea = 60.8 ± 0.7 kcal/mol, ΔE 17.4 ± 0.6 kcal/mol

C=C1[C:1](O)=N[O:2][C:3]1(C)[OH:4]>>C=C([CH:1](O)N=[O:2])[C:3](C)=[O:4]
broken O2-C3, O4-H5; formed C1-H5
Ea = 65.2 ± 0.6 kcal/mol, ΔE 24.3 ± 0.6 kcal/mol

---

CO[CH2:1][O:2][PH:3]C#[C:4]CO>>CO[CH:1]=[O:2].OC[CH:4]=C=[PH:3]
broken C1-H5, O2-P3; formed C4-H5
Ea = 45.9 ± 0.6 kcal/mol, ΔE 3.8 ± 0.6 kcal/mol

C[O:1][CH2:2][O:3][PH:4]C#CCO>>C[O:1][PH:4]C#CCO.[CH2:2]=[O:3]
broken O1-C2, O3-P4; formed O1-P4
Ea = 46.1 ± 0.6 kcal/mol, ΔE 17.4 ± 0.6 kcal/mol

COCO[PH:1][C:2]#[C:3]CO>>COCO[P:1]1=[CH:2][C:3]=1CO
broken P1-H4; formed P1-C3, C2-H4
Ea = 55.8 ± 2.1 kcal/mol, ΔE -6.0 ± 0.6 kcal/mol

CO[CH2:1][O:2][PH:3]C#CCO>>CO[CH3:1].OCC#C[P:3]=[O:2]
broken C1-O2, P3-H4; formed C1-H4
Ea = 58.6 ± 0.6 kcal/mol, ΔE 13.9 ± 0.6 kcal/mol

COCO[PH:1]C#C[CH2:2][OH:3]>>COCO[P:1]=C=C=[CH2:2].[OH2:3]
broken P1-H4, C2-O3; formed O3-H4
Ea = 65.3 ± 0.6 kcal/mol, ΔE 10.7 ± 0.6 kcal/mol

COCOP[C:1]#[C:2]C[OH:3]>>COCOP/[CH:1]=[C:2]1\C[O:3]1
broken O3-H4; formed C1-H4, C2-O3
Ea = 83.1 ± 0.7 kcal/mol, ΔE 6.8 ± 0.6 kcal/mol

---

CC(C)/C(=C/C[CH:2]=[CH2:1])[OH:3]>>CC(C)C1=CC[CH:2]([CH3:1])[O:3]1
broken O3-H4; formed C1-H4, C2-O3
Ea = 50.7 ± 0.4 kcal/mol, ΔE -13.1 ± 0.4 kcal/mol

C=[CH:1][CH2:2]/C=C(/C(C)C)[OH:3]>>C=[CH2:1].CC(C)C(C=[CH2:2])=[O:3]
broken C1-C2, O3-H4; formed C1-H4
Ea = 54.7 ± 0.5 kcal/mol, ΔE 16.2 ± 0.4 kcal/mol

CC(C)/C(=[CH:3]/C[CH:2]=[CH2:1])[OH:4]>>CC(C)C([CH:3]1C[CH2:2][CH2:1]1)=[O:4]
broken O4-H5; formed C1-C3, C2-H5
Ea = 55.4 ± 2.0 kcal/mol, ΔE -5.9 ± 0.4 kcal/mol

CC(C)/C(=[CH:3]/[CH2:2]C=[CH2:1])[OH:4]>>CC(C)C([CH2:3]/[CH:2]=C\[CH3:1])=[O:4]
broken C2-H5, O4-H6; formed C1-H6, C3-H5
Ea = 65.3 ± 0.4 kcal/mol, ΔE -10.3 ± 0.4 kcal/mol

CC(C)/C(O)=C/[CH2:3][CH:2]=[CH2:1]>>CC(C)/C(O)=C/[CH:3]1[CH2:1][CH2:2]1
broken C3-H4; formed C1-C3, C2-H4
Ea = 70.8 ± 0.4 kcal/mol, ΔE 4.9 ± 0.4 kcal/mol

---

O=C1C=C[C:2]([O-])([NH2:3])[CH:1]=C1>>O=[C:2]1C=CC([O-])=C[CH:1]1[NH2:3]
broken C2-N3; formed C1-N3
Ea = 15.8 ± 0.6 kcal/mol, ΔE -7.8 ± 0.7 kcal/mol

N[C:2]1([O-])C=CC(=O)C=[CH:1]1>>N[C:2](=O)/C=C\C(=O)C=[CH-:1]
broken C1-C2
Ea = 33.4 ± 0.6 kcal/mol, ΔE 21.1 ± 0.6 kcal/mol

O=C1C=CC([O-])([NH2:3])[CH:2]=[CH:1]1>>O=C1C=C[C@@]2([O-])[C@@H:2]([CH2:1]1)[NH:3]2
broken N3-H4; formed C1-H4, C2-N3
Ea = 88.6 ± 2.2 kcal/mol, ΔE 12.2 ± 0.6 kcal/mol

---

N#C[c:2]1ccc([CH:1]=S)cc1>>N#C[CH:2]1C=CC(=[C:1]=S)C=C1
broken C1-H3; formed C2-H3
Ea = 101.3 ± 0.7 kcal/mol, ΔE 34.8 ± 0.7 kcal/mol

---

[CH:1](=[S:2])[SiH3:3]>>[CH2:1]1[S:2][SiH2:3]1
broken Si3-H4; formed C1-H4, S2-Si3
Ea = 44.1 ± 0.2 kcal/mol, ΔE -22.3 ± 0.2 kcal/mol

C(=[S:1])[SiH3:2]>>C([SH:1])=[SiH2:2]
broken Si2-H3; formed S1-H3
Ea = 53.0 ± 2.0 kcal/mol, ΔE 15.4 ± 0.2 kcal/mol

S=[CH:1][SiH3:2]>>S=[C:1]=[SiH2:2].[H:3][H:4]
broken C1-H3, Si2-H4; formed H3-H4
Ea = 81.7 ± 0.3 kcal/mol, ΔE 49.1 ± 0.2 kcal/mol

---

O=[CH:3][CH:1]=[S:2]>>O=[C:3]1[CH2:1][S:2]1
broken C3-H4; formed C1-H4, S2-C3
Ea = 50.8 ± 0.3 kcal/mol, ΔE -2.9 ± 0.3 kcal/mol

[CH:1](=[S:2])[CH:3]=[O:4]>>[C@@H:1]12[S:2][C@@H:3]1[O:4]2
formed C1-O4, S2-C3
Ea = 54.0 ± 0.3 kcal/mol, ΔE 50.5 ± 0.3 kcal/mol

O=[CH:3][CH:1]=[S:2]>>[CH:1][SH:2].[O+]#[C-:3]
broken C1-C3, C3-H4; formed S2-H4
Ea = 60.8 ± 0.3 kcal/mol, ΔE 49.4 ± 0.3 kcal/mol

S=[CH:1][CH:2]=[O:3]>>S=[C:1]1[CH2:2][O:3]1
broken C1-H4; formed C1-O3, C2-H4
Ea = 66.2 ± 0.3 kcal/mol, ΔE 16.0 ± 0.3 kcal/mol

S=[CH:1]C=[O:2]>>S=[C:1]=C[OH:2]
broken C1-H3; formed O2-H3
Ea = 71.4 ± 2.0 kcal/mol, ΔE 15.6 ± 0.3 kcal/mol

---

S=[CH:1]c1ccc(Cl)c[cH:2]1>>S=[C:1]=C1C=CC(Cl)=C[CH2:2]1
broken C1-H3; formed C2-H3
Ea = 89.2 ± 0.6 kcal/mol, ΔE 35.0 ± 0.6 kcal/mol

Cl[c:2]1ccc(C=[S:1])[cH:4][cH:3]1>>Cl[C@@:2]12C=CC3=C[S:1][C@@H:3]1[C@H:4]32
formed S1-C3, C2-C4
Ea = 114.3 ± 0.6 kcal/mol, ΔE 75.5 ± 0.7 kcal/mol

Clc1ccc(C=[S:1])c[cH:2]1>>ClC1=[C:2]=C/C(=C\[SH:1])C=C1
broken C2-H3; formed S1-H3
Ea = 117.5 ± 0.8 kcal/mol, ΔE 68.7 ± 2.1 kcal/mol

---

O=[C:3]([O:2]C=[S:1])[CH3:4]>>C([SH:1])=[O:2].O=[C:3]=[CH2:4]
broken O2-C3, C4-H5; formed S1-H5
Ea = 40.5 ± 0.4 kcal/mol, ΔE 27.6 ± 0.4 kcal/mol

O=[C:2]([O:1]C=S)[CH3:3]>>O=[C:2]=[CH2:3].S=C[OH:1]
broken O1-C2, C3-H4; formed O1-H4
Ea = 54.5 ± 0.5 kcal/mol, ΔE 28.5 ± 0.4 kcal/mol

O(C([CH3:3])=[O:4])[CH:1]=[S:2]>>O1C(=[CH2:3])[O:4][CH:1]1[SH:2]
broken C3-H5; formed C1-O4, S2-H5
Ea = 76.0 ± 0.5 kcal/mol, ΔE 35.4 ± 0.4 kcal/mol

S=COC([CH3:1])=[O:2]>>S=COC(=[CH2:1])[OH:2]
broken C1-H3; formed O2-H3
Ea = 76.3 ± 0.4 kcal/mol, ΔE 22.2 ± 0.4 kcal/mol

O=C(O[CH:1]=[S:2])[CH3:3]>>O=C1O[CH:1]([SH:2])[CH2:3]1
broken C3-H4; formed C1-C3, S2-H4
Ea = 81.6 ± 0.4 kcal/mol, ΔE 4.9 ± 0.4 kcal/mol